Easiest reactions found, calculated (gas phase, no zero-point energy; products apart; closed-shell steps only)

{"reactant": "C=C(CC)CSCO", "reactions_ev": [{"product": "C=C(C)CC.OC=S", "reaction_energy": 0.37, "barrier": 1.77, "error": 0.02}, {"product": "CCC1(C)CSCO1", "reaction_energy": -0.52, "barrier": 2.26, "error": 0.02}, {"product": "C=C(CC)CO.C=S", "reaction_energy": 1.27, "barrier": 2.84, "error": 0.02}, {"product": "CCC1COCSC1", "reaction_energy": -0.37, "barrier": 3.12, "error": 0.02}]}
{"reactant": "C/N=C(\\F)C(=N)S", "reactions_ev": [{"product": "C/[NH+]=C(\\F)C(=N)[S-]", "reaction_energy": 0.47, "barrier": 0.81, "error": 0.02, "type": "[1,4] hydrogen shift"}]}
{"reactant": "C/N=C1\\[C@@H](C)[C@@H](C)CC1(C)C", "reactions_ev": [{"product": "C.C=NC1=CC(C)CC1(C)C", "reaction_energy": 0.9, "barrier": 3.55, "error": 0.09, "type": "loss of methane"}, {"product": "C=C(C)/C(=N/C)C(C)C(C)C", "reaction_energy": 0.89, "barrier": 5.13, "error": 0.03}]}
{"reactant": "CC[C@@H]1CCN[C@H]1CO", "reactions_ev": [{"product": "CCC(CC=O)CCN", "reaction_energy": 0.08, "barrier": 3.2, "error": 0.03}, {"product": "C=C1NCCC1CC.O", "reaction_energy": 0.23, "barrier": 3.3, "error": 0.03, "type": "loss of water"}, {"product": "C=O.CCC1CCNC1", "reaction_energy": 0.98, "barrier": 4.02, "error": 0.03, "type": "loss of formaldehyde"}, {"product": "CCCCC/N=C/CO", "reaction_energy": 0.38, "barrier": 4.4, "error": 0.03}]}